Computed reactions and their energies (electronic energies, gas phase; products apart; closed-shell steps only; from a machine-learned potential, ±0.6 kcal/mol)

**C/N=C(\C)N(C)N**
  C=N/C(C)=N/C.N   energy change -2.0 kcal/mol  (loss of ammonia)


**C=NC(N)C(=O)PN**
  NC1NCP(N)C1=O   energy change -16.4 kcal/mol
  N/P=C1\OCNC1N   energy change -2.1 kcal/mol
  CN1C(N)C(=O)P1N   energy change -11.8 kcal/mol
  NPC1OCN=C1N   energy change -15.1 kcal/mol
  C#N.N/C=C(\O)PN   energy change 9.0 kcal/mol  (loss of hydrogen cyanide)
  C=N[C@@H]1N[C@]1(O)PN   energy change 21.1 kcal/mol